Reactions found by calculation (electronic energies, gas phase; reactants and products apart; ±0.7 kcal/mol)

C=NC#C[C@H:1]([Cl:2])[C@H:3](C)CS>>C=NC#C/[CH:1]=[C:3](\C)CS.[ClH:2]
broken C1–Cl2, C3–H4; formed Cl2–H4
activation energy 50.6 kcal/mol, ΔE = 11.1 kcal/mol

C=N[C:1]#C[C@H:2](Cl)[C@@H:3](CS)[CH3:4]>>C=N[CH:1]=C=[CH:2]Cl.SC[CH:3]=[CH2:4]
broken C2–C3, C4–H5; formed C1–H5
activation energy 62.1 kcal/mol, ΔE = 26.7 kcal/mol

C=NC#C[C@H](Cl)[C@H:1](C)[CH2:2][SH:3]>>C=NC#CC(Cl)[C:1](C)=[CH2:2].[SH2:3]
broken C1–H4, C2–S3; formed S3–H4
activation energy 77.4 kcal/mol, ΔE = 21.0 kcal/mol

C=C=C(F)/[N:1]=C\CO[SH:2]>>C=C=C(F)/[NH+:1]=C\CO[S-:2]
broken S2–H3; formed N1–H3
activation energy 36.7 kcal/mol, ΔE = 29.7 kcal/mol

C=[C:1]=C(F)/N=C\[CH2:2]OS>>C=[CH:1]/C(F)=N/C=[CH:2]/OS
broken C2–H3; formed C1–H3
activation energy 54.1 kcal/mol, ΔE = -30.5 kcal/mol

C=C=[C:1](/N=C\[CH2:3]OS)[F:2]>>C=C=[C:1]=N/C=[CH:3]/OS.[FH:2]
broken C1–F2, C3–H4; formed F2–H4
activation energy 60.8 kcal/mol, ΔE = 13.4 kcal/mol

BrC1C[CH:3]=C[CH2:4]1.SC1(S)C[C:2]1=[CH2:1]>>SC1(S)C[C@@:2]1([CH3:1])[C@H:3]1C=[CH:4][C@H](Br)C1
broken C4–H5; formed C1–H5, C2–C3
activation energy 31.4 kcal/mol, ΔE = -37.6 kcal/mol

Br[CH:3]1CC=CC1.SC1(S)C[C:2]1=[CH2:1]>>SC1(S)C[CH:2]1[CH2:1][C:3]1(Br)CC=CC1
broken C3–H4; formed C1–C3, C2–H4
activation energy 84.2 kcal/mol, ΔE = -36.4 kcal/mol

Br[CH:3]1CC=CC1.SC1(S)C[C:2]1=[CH2:1]>>SC1(S)C[C:2]1([CH3:1])[C:3]1(Br)CC=CC1
broken C3–H4; formed C1–H4, C2–C3
activation energy 89.8 kcal/mol, ΔE = -34.2 kcal/mol

BrC1CC=[CH:3]C1.SC1(S)C[C:2]1=[CH2:1]>>SC1(S)C[C@H:2]1[CH2:1][C:3]1=CC[C@H](Br)C1
broken C3–H4; formed C1–C3, C2–H4
activation energy 92.8 kcal/mol, ΔE = -38.2 kcal/mol